Calculated reactions, lowest barriers found (gas phase, no zero-point energy; closed-shell steps only; ±0.6 kcal/mol)

product, reaction energy, barrier (kcal/mol)

# CC/C=N/C1CN1
C=[NH+][CH-]/N=C/CC	+15.7	41.3

# C=C1CCSC(=C)O1
C=CC(=C)OC(C)=S	+2.8	61.6
C#CCCSC(C)=O	+3.4	65.4
C#CSCCC(C)=O	+12.1	72.4